Calculated reaction energies (gas phase, electronic energies; products apart; closed-shell steps only; machine-learned potential, ±0.7 kcal/mol)

# C=CCC(=O)N(C)C

| product | reaction energy (kcal/mol) | kind |
|---|---|---|
| C=C/C=C(\O)N(C)C | +17.8 | [1,3] hydrogen shift |
| C#C.C=C(O)N(C)C | +60.6 | loss of acetylene |
| CN(C)C1C=CCO1 | +16.9 |  |
| CC1CC(=O)N(C)C1 | -25.2 |  |
| CN1CCCCC1=O | -23.6 |  |

# CN(CCO)C(=O)CC#N

| product | reaction energy (kcal/mol) | kind |
|---|---|---|
| CN1CCOC1(O)CC#N | +5.9 |  |
| CNCCOC(=O)CC#N | +5.5 |  |
| CN(CCO)/C(O)=C\C#N | +18.0 | [1,3] hydrogen shift |
| C=CN(C)C(=O)CC#N.O | +10.6 | loss of water |
| CC#N.CN1CCOC1=O | -3.7 |  |
| CN1C(=O)CC(=N)C1CO | -8.4 |  |

# C=C(C)CN(C)C(=O)CS(C)(=O)=O

| product | reaction energy (kcal/mol) | kind |
|---|---|---|
| C=C(C)CN(C)C(=O)CS(=C)(=O)O | +42.7 | [1,3] hydrogen shift |
| C=C(C)CN(C)/C(O)=C/S(C)(=O)=O | +13.3 |  |
| C=C1COC(CS(C)(=O)=O)N(C)C1 | +22.5 |  |

# CN(CC=O)C(=O)CC(N)=O

| product | reaction energy (kcal/mol) | kind |
|---|---|---|
| CN(CC=O)C(=O)CC(=N)O | +13.5 | [1,3] hydrogen shift |
| C=C(O)N(C)CC=O.N=C=O | +41.5 | loss of isocyanic acid |
| CN1CC(O)O/C1=C\C(N)=O | +10.6 |  |
| CN(CC=O)C(=O)/C=C(\N)O | +13.9 | [1,3] hydrogen shift |
| CN(CC=O)/C(O)=C\C(N)=O | +22.9 | [1,3] hydrogen shift |
| CN(CC=O)/C(O)=C/C(N)=O | +19.7 | [1,3] hydrogen shift |
| CN(/C=C/O)C(=O)CC(N)=O | +8.7 | [1,3] hydrogen shift |
| C=CO.C=NC(=O)CC(N)=O | +34.5 |  |
| CN1C[C@@H](O)[C@@H](C(N)=O)C1=O | -19.0 |  |
| CC(=O)N(C)CC=O.N=C=O | +16.7 | loss of isocyanic acid |

# CC(=O)N(C)CC(F)(F)F

| product | reaction energy (kcal/mol) | kind |
|---|---|---|
| C=C(O)N(C)CC(F)(F)F | +23.6 | [1,3] hydrogen shift |
| C/N=C(\C)OCC(F)(F)F | +17.8 | [1,3] shift of a group |
| CN1[C@@H](C(F)(F)F)[C@]1(C)O | +34.0 |  |
| C=C=O.CNCC(F)(F)F | +40.8 | loss of ketene |
| CC(=O)N(C)C=C(F)F.F | +33.0 | loss of hydrogen fluoride |
| C=NCC(F)(F)F.C[C]O | +89.1 |  |
| C/N=C\C(F)(F)F.CC=O | +42.7 | loss of acetaldehyde |
| CC(=O)N(C)C(F)(F)CF | +11.7 |  |

# COC(=O)CC(=O)N(C)CBr

| product | reaction energy (kcal/mol) | kind |
|---|---|---|
| COC(=O)/C=C(/O)N(C)CBr | +17.7 | [1,3] hydrogen shift |
| CO/C(O)=C/C(=O)N(C)CBr | +8.4 | [1,3] hydrogen shift |
| CO[C@@]1(O)CC(=O)N(C)[C@@H]1Br | +4.0 |  |
| COC1(O)CC(=O)N(CBr)C1 | +4.4 |  |
| C=NCBr.COC(=O)C[C]O | +87.6 |  |
| C=O.CN(CBr)C(=O)C[C]O | +85.0 | loss of formaldehyde |

# CC(C)CN(C)C(=O)CO

| product | reaction energy (kcal/mol) | kind |
|---|---|---|
| CC(C)CN(C)C1(O)CO1 | +36.0 |  |
| C/N=C(\O)CO.C=C(C)C | +32.2 |  |
| C[C@@H]1CN(C)[C@](O)(CO)C1 | +10.1 |  |

# CC(=O)N(C)CC#N

| product | reaction energy (kcal/mol) | kind |
|---|---|---|
| CN1[C@@H](C#N)[C@]1(C)O | +30.2 |  |
| C=C(O)N(C)CC#N | +23.8 | [1,3] hydrogen shift |
| C=C=O.CNCC#N | +39.7 | loss of ketene |
| C=C=N.C=NC(C)=O | +48.6 |  |
| CN1C=C=NC1(C)O | +72.0 |  |